[3,3] sigmatropic shift, calculated reaction energy and barrier (electronic energies, gas phase; closed-shell steps only; ±0.6 kcal/mol)

reaction energy, barrier in kcal/mol
C=NCC1=CC1=S>>C=NCSC1=C=C1  30.3  48.7
O=C1C=CCC(C(=O)O)C1>>C=CC1OC(O)=CCC1=O  41.0  68.3
CC(=S)C1(F)CN=NC1>>C=NN1CC(F)=C(C)S1  21.1  59.8
C#CC1CC=CC(=O)C1>>C=CC1C=C=CCC1=O  31.3  59.8
O=C=C1COC1(F)OC=O>>O=COC(=O)C1=C(F)OC1  -3.1  24.3
O=C=NC1(Cl)C=C1Cl>>N#COC1C(Cl)=C1Cl  27.3  46.5